[1,4] hydrogen shift, calculated (electronic energies, gas phase; closed-shell steps only; ±0.6 kcal/mol)

barrier, reaction energy in kcal/mol
CC1CSC(=C=O)C1=O → CC1C=[S+]C(C=O)=C1[O-]: 84.2, 19.3
NS/C=C\[C@H](N)[C@H]1CS1 → N=[S+][CH-]C[C@H](N)[C@H]1CS1: 77.5, 18.5
C=C1CN1C(F)CN → CC1=[N+]([C-](F)CN)C1: 56.4, 37.7
CC(F)C(Cl)=C=C=C=NO → CC(F)C(Cl)=C=CC#[N+][O-]: 55.8, -12.8
CC(=O)C([SiH3])Br → CC(=[OH+])C([SiH2-])Br: 56.6, 42.0
CN1C=CSC1 → C=[N+]1[CH-]CSC1: 76.5, 30.1